Computed reactions, easiest found (gas phase, no zero-point energy; reactants and products apart; closed-shell steps only)

Reactions of C=C(OOC)[C@@H]1CC[C@]1(C)N
→ C=O.CC(=O)[C@@H]1CC[C@]1(C)N: barrier 72 ± 3 kJ/mol; ΔE -244 ± 3 kJ/mol
→ C=C(OOC)C(CC)C(C)=N: barrier 381 ± 3 kJ/mol; ΔE -35 ± 3 kJ/mol


Reactions of C/C=N/c1c[nH]oc1=O
→ C/C=N/[C]C=N.O=C=O: barrier 162 ± 9 kJ/mol; ΔE 8 ± 3 kJ/mol
→ C/C=N\[C]C=N.O=C=O: barrier 162 ± 9 kJ/mol; ΔE 7 ± 3 kJ/mol
→ CC1N=C(C=N)C(=O)O1: barrier 163 ± 9 kJ/mol; ΔE -149 ± 3 kJ/mol
→ C/C=N/C(=C=O)/C=N\O: barrier 233 ± 3 kJ/mol; ΔE 103 ± 3 kJ/mol
→ CC/N=C1/C=NOC1=O: barrier 427 ± 3 kJ/mol; ΔE 12 ± 3 kJ/mol


Reactions of C=C(C)[C@@H](C)[C@@H](CC)N=O
→ C=C1CON[C@H](CC)[C@@H]1C: barrier 161 ± 3 kJ/mol; ΔE -50 ± 3 kJ/mol
→ C=C(C)C(C)(CCC)N=O: barrier 327 ± 9 kJ/mol; ΔE 0 ± 3 kJ/mol


Reactions of CC1=C(CCl)S1.CCOC(=N)F
→ CCOC1(F)N[S+]2[C-](CCl)C21C: barrier 121 ± 4 kJ/mol; ΔE 62 ± 4 kJ/mol
→ C=C1S[C@@]1(CCl)[C@@](N)(F)OCC: barrier 147 ± 4 kJ/mol; ΔE -141 ± 4 kJ/mol


Reactions of CNC(C)(O)P(C)CN
→ CC(=O)P(C)CN.CN: barrier 145 ± 3 kJ/mol; ΔE 34 ± 3 kJ/mol
→ C/N=C(\C)P(C)CN.O: barrier 195 ± 3 kJ/mol; ΔE 35 ± 3 kJ/mol
→ CNC(C)(C)P(O)CN: barrier 200 ± 3 kJ/mol; ΔE -50 ± 3 kJ/mol
→ C=C(NC)P(C)CN.O: barrier 207 ± 3 kJ/mol; ΔE 44 ± 3 kJ/mol
→ CNC(C)=O.CPCN: barrier 227 ± 3 kJ/mol; ΔE -15 ± 3 kJ/mol
→ C.CNC(=O)P(C)CN: barrier 299 ± 3 kJ/mol; ΔE -37 ± 3 kJ/mol


Reactions of CC1(C#CN)CCO1
→ CC(=C=C=N)CCO: barrier 205 ± 2 kJ/mol; ΔE -43 ± 2 kJ/mol
→ C=C(C)C#CN.C=O: barrier 207 ± 9 kJ/mol; ΔE 42 ± 2 kJ/mol
→ CC(=C=CN)CC=O: barrier 250 ± 2 kJ/mol; ΔE -88 ± 2 kJ/mol
→ CC1(C=C=N)CCO1: barrier 310 ± 2 kJ/mol; ΔE -54 ± 2 kJ/mol


Reactions of CCPON.COC1=CCP1
→ CCPONC1(OC)CCP1: barrier 216 ± 3 kJ/mol; ΔE -86 ± 3 kJ/mol


Reactions of C=CC[SiH]1CCCCN1N
→ C=CC[Si]1(N)CCCCN1: barrier 257 ± 3 kJ/mol; ΔE -227 ± 3 kJ/mol
→ C1CC[SiH]2CCCNN2C1: barrier 273 ± 3 kJ/mol; ΔE -36 ± 3 kJ/mol
→ C=CC[Si-]1CCCCN1[NH3+]: barrier 276 ± 3 kJ/mol; ΔE 252 ± 3 kJ/mol
→ C=CC[SiH]1CCCC=N1.N: barrier 315 ± 9 kJ/mol; ΔE -43 ± 3 kJ/mol


Reactions of P[SiH2]C1=C2CCCC21
→ P[SiH]=C=C1CCCC1: barrier 178 ± 9 kJ/mol; ΔE -66 ± 2 kJ/mol
→ C=C.C=C1C=C1[SiH2]P: barrier 225 ± 2 kJ/mol; ΔE 140 ± 2 kJ/mol
→ P[SiH2]/C=C1\C=CCC1: barrier 226 ± 2 kJ/mol; ΔE -188 ± 2 kJ/mol
→ C=C[C@@H]1C(=C)[C@H]1[SiH2]P: barrier 281 ± 3 kJ/mol; ΔE -33 ± 2 kJ/mol


Reactions of C[C@@H]1NOCC[C@H]1S
→ C[C@H](N)[C@H](S)CC=O: barrier 270 ± 9 kJ/mol; ΔE -123 ± 2 kJ/mol
→ C=C[C@@H](S)[C@H](C)NO: barrier 339 ± 2 kJ/mol; ΔE 61 ± 2 kJ/mol


Reactions of BCNC(C)CC(=C)N
→ BCNC(C)CC(C)=N: barrier 269 ± 3 kJ/mol; ΔE -8 ± 3 kJ/mol
→ BCN.C=C(N)/C=C/C: barrier 274 ± 3 kJ/mol; ΔE 80 ± 3 kJ/mol
→ BCNC(C)/C=C(/[CH2-])[NH3+]: barrier 328 ± 3 kJ/mol; ΔE 235 ± 3 kJ/mol
→ BC/N=C/CC(=C)N.C: barrier 437 ± 3 kJ/mol; ΔE 60 ± 3 kJ/mol


Reactions of CN1[C@H](F)[C@@H]1O.N/C=C/C1=CN1
→ CN1[C@H](F)[C@@]1(O)[C@H](N)/C=C1\CN1: barrier 196 ± 4 kJ/mol; ΔE -182 ± 4 kJ/mol